Calculated barriers (gas phase, no zero-point energy; from a machine-learned potential)

CCC1=NC/C1=N\C
  C=NC(=C=NC)CC   barrier 36 ± 1 kcal/mol
  C=C=NC.CCC#N   barrier 91 ± 2 kcal/mol
  C=NC1=C(CC)NC1   barrier 92 ± 1 kcal/mol
  CCC1=NC=C1NC   barrier 109 ± 1 kcal/mol